Calculated relative energies of isomers, kJ/mol (gas phase, no zero-point energy; best shapes found; ±3 kJ/mol)

CN(C)/C=C/c1cccs1  0
CN1CC1/C=C1\CC=CS1  130
CN(C)C=C=C1CC=CS1  147
C=C=CC(=S)/C=C/N(C)C  162
CN(C)[C@H]1C=C2SC=C[C@@H]21  180
C#CCC(=S)/C=C/N(C)C  183
C[NH+](C)/C=[C-]/c1cccs1  243

CC1C=CN(C)C1  0
C=CCC/C=N\C  59
C=CCN(C)C=C  77
C=C[CH-]/[N+](C)=C\C  156

C[C@H]1C[C@H]2CN1[C@@H](Cl)CS2  0
C[C@H]1C[C@H]2CN1[C@H](Cl)CS2  12
C[C@H]1C[C@H](S/C=C/Cl)CN1  74
C=CCC(CN)S/C=C/Cl  131

C=C/C(C=C=O)=N\C  0
C=NC1=CC(=O)C1C  1
C=N/C(C=C=O)=C\C  5
C=C/C(=C\[C]O)N=C  193
C#COCN=C=CC  214